Lowest calculated barriers found (gas phase, no zero-point energy; relative to separate molecules; products apart, ions in contact; closed-shell steps only; machine-learned potential)

C1=NCNCO1.CC1(C=S)CO1

| product | barrier (kJ/mol) | reaction energy (kJ/mol) |
|---|---|---|
| C[C@]1([C@H](S)[C@H]2N=CNCO2)CO1 | 117 ± 4 | -100 ± 4 |

C=N[C@H]1ON[C@H](C)OC1=C

| product | barrier (kJ/mol) | reaction energy (kJ/mol) |
|---|---|---|
| C=NC(O/N=C/C)C(C)=O | 171 ± 3 | -43 ± 3 |
| C=NC(O)C(=C)OC(C)=N | 249 ± 9 | -142 ± 3 |

C=CCC(O)=S

| product | barrier (kJ/mol) | reaction energy (kJ/mol) |
|---|---|---|
| C=CCC(=O)S | 123 ± 2 | -9 ± 2 |
| C=CC.O=C=S | 161 ± 2 | -42 ± 2 |
| O[C@]12C[C@H]1CS2 | 230 ± 2 | 100 ± 2 |

C=CCCNC(C)SC

| product | barrier (kJ/mol) | reaction energy (kJ/mol) |
|---|---|---|
| C=CCCNC=C.CS | 293 ± 9 | 87 ± 3 |
| C=CCCN.C=CSC | 303 ± 3 | 79 ± 3 |

C[C@H]1[C@H]2CCC[C@]1(F)O2

| product | barrier (kJ/mol) | reaction energy (kJ/mol) |
|---|---|---|
| C/C=C\CCCC(=O)F | 192 ± 3 | -48 ± 3 |
| C/C=C(/F)CCCC=O | 244 ± 3 | 21 ± 3 |
| C[C@H]1C=CCC[C@@]1(O)F | 266 ± 3 | -70 ± 3 |
| C[C@@H]1C(F)=CCC[C@H]1O | 281 ± 3 | -30 ± 3 |

C=N[C@H]1C[C@@](CC)(SCO)O1

| product | barrier (kJ/mol) | reaction energy (kJ/mol) |
|---|---|---|
| C=NC(O)CC(=S)CC.C=O | 172 ± 3 | 53 ± 3 |
| C=CN=C.CCC(=O)SCO | 183 ± 3 | 3 ± 3 |
| C=NC1C/C(=C\C)O1.OCS | 243 ± 3 | 103 ± 3 |
| [CH2-]/[NH+]=C/OC1(CC)COCS1 | 422 ± 9 | 142 ± 3 |

CN(C)CCOS(C)(=O)=O

| product | barrier (kJ/mol) | reaction energy (kJ/mol) |
|---|---|---|
| C=CN(C)C.CS(=O)(=O)O | 199 ± 3 | 50 ± 3 |
| CC=[N+](C)C.CS(=O)(=O)[O-] | 256 ± 3 | -30 ± 3 |
| C=S(=O)(O)OCCN(C)C | 296 ± 3 | 213 ± 3 |
| CN(C)CC=O.C[SH](=O)=O | 417 ± 3 | 123 ± 3 |

CC(=O)C(C)=O.NNC1OCO1

| product | barrier (kJ/mol) | reaction energy (kJ/mol) |
|---|---|---|
| CC(=O)C(C)(O)NNC1OCO1 | 128 ± 4 | -59 ± 4 |
| CC(=O)NC1OCO1.CC(N)=O | 288 ± 9 | -214 ± 4 |

C/C=C(\F)C(O)(CO)CO

| product | barrier (kJ/mol) | reaction energy (kJ/mol) |
|---|---|---|
| C=O.CC/C(F)=C(\O)CO | 210 ± 3 | 94 ± 3 |
| CCC(F)(CO)C(=O)CO | 259 ± 3 | -52 ± 3 |
| C/C=C(F)/C(=C/O)CO.O | 338 ± 3 | 35 ± 3 |
| C/C=C(\F)C(O)CO.C=O | 418 ± 3 | 97 ± 3 |

CNN(C)C(C)(C)OC

| product | barrier (kJ/mol) | reaction energy (kJ/mol) |
|---|---|---|
| C=N.CNC(C)(C)OC | 277 ± 3 | -14 ± 3 |
| C=NC(C)(C)OC.CN | 286 ± 3 | -19 ± 3 |
| CC(C)=O.CNN(C)C | 290 ± 3 | 12 ± 3 |

CCC1C(C)=C1[C]S

| product | barrier (kJ/mol) | reaction energy (kJ/mol) |
|---|---|---|
| CCCC(C)=C=C=S | 106 ± 3 | -249 ± 2 |
| CC[C@H]1C(=C=S)[C@@H]1C | 113 ± 3 | -221 ± 2 |
| CC[C@H]1C(=C=S)[C@H]1C | 115 ± 3 | -216 ± 2 |
| C/C=C/C(C)C#CS | 241 ± 9 | -213 ± 2 |

CS(=O)(=O)/C=C\O.[CH2-][S+](C)C

| product | barrier (kJ/mol) | reaction energy (kJ/mol) |
|---|---|---|
| CS(=O)([O-])=C=CO.C[S+](C)C | 85 ± 3 | 22 ± 3 |
| C=O.CS(=O)/C=C\O.CSC | 179 ± 3 | -74 ± 3 |
| [CH2-][S+](C)C(C(C)O)S(C)(=O)=O | 182 ± 3 | -72 ± 3 |